Calculated reactions (gas phase, electronic energies; relative to separate molecules; ±4 kJ/mol)

C#CC(SN)[NH2:3].Cn1onc(N)[c:1]1=[NH:2] → C#C[C@H](SN)[NH:3][C@:1]1([NH2:2])C(N)=NON1C (addition): broken N3-H4; formed C1-N3, N2-H4; activation energy 158 kJ/mol   reaction energy -28 kJ/mol

C#CC(SN)[NH2:3].Cn1o[n:1][c:2](N)c1=N → C#C[C@H](SN)[NH:3][C@@:2]1(N)C(=N)N(C)O[NH:1]1 (addition): broken N3-H4; formed N1-H4, C2-N3; activation energy 263 kJ/mol   reaction energy 22 kJ/mol